Loss of hydrogen fluoride, calculated reaction energy (gas phase, electronic energies; relative to the pair in contact; products in contact)

reaction energy in kcal/mol
C=[OH+].FC(F)(F)c1ccc(CBr)cc1>>C=O.F.F[C+](F)c1ccc(CBr)cc1  -1.9 ± 1.0
FC(F)CBr.[F-]>>F.F/C=C/Br.[F-]  -4.8 ± 0.5
FC(F)(F)CBr.[F-]>>F.F.FC(F)=[C-]Br  +17.3 ± 0.5
FC(F)(F)CBr.[F-]>>F.FC(F)=CBr.[F-]  +1.2 ± 0.5